Computed reactions and barriers (electronic energies, gas phase; products apart; closed-shell steps only)

FSC(C=[CH2:1])=[NH:2] → FSC1=C[CH2:1][NH:2]1 (ring closure (ring of 4)): formed C1–N2; barrier 46.2 ± 0.4 kcal/mol; ΔE = 20.0 ± 0.4 kcal/mol

C=C[C:1](=[NH:2])[S:3]F → C=C[C:1]#[N:2].F[SH:3] (fragmentation): broken C1–S3, N2–H4; formed S3–H4; barrier 48.1 ± 0.4 kcal/mol; ΔE = 10.3 ± 0.4 kcal/mol

C=[CH:1][C:2](=N)[S:3][F:4] → C=[CH:1][S:3][C:2](=N)[F:4] (rearrangement): broken C1–C2, S3–F4; formed C1–S3, C2–F4; barrier 51.4 ± 0.4 kcal/mol; ΔE = -16.4 ± 0.4 kcal/mol

C=CC(=[NH:1])[S:2][F:3] → C=CC1=[N:1][S:2]1.[FH:3] (loss of hydrogen fluoride): broken N1–H4, S2–F3; formed N1–S2, F3–H4; barrier 56.0 ± 2.1 kcal/mol; ΔE = 16.2 ± 0.4 kcal/mol

N=C([CH:2]=[CH2:1])[S:3][F:4] → N=C1[CH:2]([CH2:1][F:4])[S:3]1 (rearrangement): broken S3–F4; formed C1–F4, C2–S3; barrier 59.4 ± 2.0 kcal/mol; ΔE = -8.5 ± 0.4 kcal/mol

C=[CH:1]C(SF)=[NH:2] → C=[C:1]=C(SF)[NH2:2] ([1,3] hydrogen shift): broken C1–H3; formed N2–H3; barrier 63.9 ± 0.4 kcal/mol; ΔE = 17.0 ± 0.4 kcal/mol

C=C(C)C(N)(C[OH:3])[C:1]#[C:2]N → C=C(C)C1(N)C[O:3][C:2](N)=[CH:1]1 (rearrangement): broken O3–H4; formed C1–H4, C2–O3; barrier 76.4 ± 0.7 kcal/mol; ΔE = -32.3 ± 0.7 kcal/mol

C=C(C)C(N)(C[OH:3])[C:1]#[C:2]N → C=C(C)C1(N)C[O:3]/[C:1]1=[CH:2]/N (rearrangement): broken O3–H4; formed C1–O3, C2–H4; barrier 76.8 ± 0.7 kcal/mol; ΔE = -7.1 ± 0.7 kcal/mol

C[C:2](C(N)(C#CN)C[OH:3])=[CH2:1] → C[C@H:2]1[C@@](N)(C#CN)C[O:3][CH2:1]1 (rearrangement): broken O3–H4; formed C1–O3, C2–H4; barrier 78.7 ± 0.7 kcal/mol; ΔE = -6.3 ± 0.7 kcal/mol

CO[C@@:3]([C@H](F)Cl)([O:2]C#[C:1]C)[SH:4] → CO[C:3](C(F)Cl)=[S:4].C[CH:1]=C=[O:2] (fragmentation): broken O2–C3, S4–H5; formed C1–H5; barrier 22.4 ± 0.8 kcal/mol; ΔE = -24.6 ± 0.8 kcal/mol

CO[C@:3](S)([O:2]C#[C:1]C)[C@H:4](F)Cl → CO/[C:3](S)=[C:4](\F)Cl.C[CH:1]=C=[O:2] (fragmentation): broken O2–C3, C4–H5; formed C1–H5; barrier 37.7 ± 0.8 kcal/mol; ΔE = -5.5 ± 0.8 kcal/mol

CC#CO[C@@:1]([C@H](F)Cl)([SH:2])[O:3]C → CC#CO[C:1](C(F)Cl)=[S:2].C[OH:3] (loss of methanol): broken C1–O3, S2–H4; formed O3–H4; barrier 43.6 ± 0.8 kcal/mol; ΔE = 13.5 ± 0.8 kcal/mol

CN([OH:1])[C:2]1(C)C[CH2:3]1 → C/[N+]([O-:1])=[C:2](\C)C[CH3:3] (rearrangement): broken O1–H4, C2–C3; formed C3–H4; barrier 42.0 ± 0.5 kcal/mol; ΔE = -12.1 ± 0.5 kcal/mol

CC1([N:2]([CH3:1])[OH:3])CC1 → CC1([N:2]=[CH2:1])CC1.[OH2:3] (loss of water): broken C1–H4, N2–O3; formed O3–H4; barrier 57.0 ± 0.5 kcal/mol; ΔE = -19.6 ± 0.5 kcal/mol

C[N:1]([OH:2])[C:3]1(C)C[CH2:4]1 → C/[N:1]=[C:3](\C)C[CH2:4][OH:2] (rearrangement): broken N1–O2, C3–C4; formed O2–C4; barrier 60.4 ± 0.5 kcal/mol; ΔE = -44.3 ± 0.5 kcal/mol

CN([OH:1])[C:2]1(C)C[CH2:3]1 → C/[N+]([O-:1])=[C:2](/C)C[CH3:3] (rearrangement): broken O1–H4, C2–C3; formed C3–H4; barrier 67.7 ± 0.5 kcal/mol; ΔE = -12.3 ± 0.5 kcal/mol